Addition, calculated (electronic energies, gas phase; relative to separate molecules; closed-shell steps only; machine-learned potential)

barrier, reaction energy in kcal/mol
- BO.C=C[N+](=O)[O-] → O=[N+]([O-])CCBO: 19 ± 1, -39 ± 1
- Br.CS(=O)(=O)/C=C/[N+](=O)[O-] → CS(=O)(O)=CC(Br)[N+](=O)[O-]: 20 ± 1, 17 ± 1
- C/C=C/[N+](=O)[O-].S → CC(S)/C=[N+](/[O-])O: 24 ± 1, -7 ± 1
- F.O=[N+]([O-])/C=C/C(F)(F)F → [O-]/[N+](O)=C/C(F)C(F)(F)F: 30 ± 1, 0 ± 1
- C#CC(=N)OC.C=C/N=C/Cl → COC([NH-])=C=CCC=[N+]=CCl: 31 ± 1, 20 ± 2
- BO.C=C[N+](=O)[O-] → C/C=[N+](\[O-])OBO: 37 ± 1, -55 ± 1
- CS(=O)/C=C\[N+](=O)[O-].[SiH4] → CS(=O)C/C=[N+](\[O-])O[SiH3]: 49 ± 1, -48 ± 1
- CC#C/C=C/[N+](=O)[O-].O → CC#C/C=C/[N+]([O-])(O)O: 54 ± 1, 39 ± 1
- F.O=[N+]([O-])/C=C/C(F)(F)F → O=[N+]([O-])C(F)CC(F)(F)F: 58 ± 1, -16 ± 1
- BC.N#CC/C=C/[N+](=O)[O-] → C[BH2-]O[N+](O)=C=CCC#N: 60 ± 1, 22 ± 1